Addition, calculated barrier and reaction energy (gas phase, electronic energies; relative to separate molecules; closed-shell steps only; from a machine-learned potential, ±3 kJ/mol)

(barrier, reaction energy; kJ/mol)
BO.O=C1C=C(CO)C(=O)N1>>O=C1C=C(CO)C(OBO)N1  65  -168
C#N.N=C=NCC(F)(F)F>>C=NN(C#N)CC(F)(F)F  206  51
CC1=CC(=O)NC1=O.[N-]=[N+]=N>>C[C@H]1C(=O)NC(=O)[C@@H]1N=[N+]=[N-]  132  -60
N=C=NCOC(F)(F)F.O>>N=C(O)NCOC(F)(F)F  156  -108
C=CN(C)C.CCN=C=N>>C=C(N/C=N/CC)N(C)C  284  -74
C#N.N=C=NCCCO>>N#C/C(N)=N\CCCO  139  -94